Calculated reactions, lowest barriers found (gas phase, no zero-point energy; products apart; closed-shell steps only; machine-learned potential, ±0.7 kcal/mol)

**C[C@H](CBr)CO[C@@H](C)Cl**
→ Br.C=C(Cl)OCC(C)C: ΔE 23.1 kcal/mol; barrier 68.7 kcal/mol

---

**CC(=O)OC(CC#N)C(C)C**
→ CC(=O)O.CC(C)=CCC#N: ΔE 16.0 kcal/mol; barrier 56.4 kcal/mol
→ CC(=O)O.CC(C)/C=C/C#N: ΔE 15.6 kcal/mol; barrier 66.4 kcal/mol
→ CC(=O)O.CC(C)/C=C\C#N: ΔE 15.1 kcal/mol; barrier 67.7 kcal/mol
→ C=C(O)OC(CC#N)C(C)C: ΔE 30.1 kcal/mol; barrier 76.3 kcal/mol
→ C=C=O.CC(C)C(O)CC#N: ΔE 40.2 kcal/mol; barrier 78.9 kcal/mol
→ CC(=O)OC(C=C=N)C(C)C: ΔE 26.1 kcal/mol; barrier 94.7 kcal/mol
→ CC(=O)O[C@H]1CC(=N)C[C@@H]1C: ΔE 1.3 kcal/mol; barrier 96.5 kcal/mol

---

**CC(=O)OC(C)CCl**
→ C/C=C\Cl.CC(=O)O: ΔE 16.4 kcal/mol; barrier 52.4 kcal/mol
→ C=CCCl.CC(=O)O: ΔE 18.7 kcal/mol; barrier 52.4 kcal/mol
→ C/C=C/Cl.CC(=O)O: ΔE 16.9 kcal/mol; barrier 52.6 kcal/mol
→ CC(=O)OCC(C)Cl: ΔE 0.4 kcal/mol; barrier 62.1 kcal/mol
→ CC(=O)OC(C)(C)Cl: ΔE -0.7 kcal/mol; barrier 66.1 kcal/mol
→ C=C(C)OC(C)=O.Cl: ΔE 19.1 kcal/mol; barrier 66.4 kcal/mol
→ C=C(O)OC(C)CCl: ΔE 26.4 kcal/mol; barrier 74.0 kcal/mol

---

**CC(=O)OC(CCl)C(N)=O**
→ CC(=O)OC(CCl)C(=N)O: ΔE 12.7 kcal/mol; barrier 47.9 kcal/mol
→ CC1(O)OC(N)=C(CCl)O1: ΔE 32.2 kcal/mol; barrier 56.4 kcal/mol
→ CC(=O)O.NC(=O)/C=C/Cl: ΔE 15.4 kcal/mol; barrier 56.6 kcal/mol
→ C=C1O[C@H](CCl)[C@](N)(O)O1: ΔE 32.8 kcal/mol; barrier 57.4 kcal/mol
→ C[C@]1(O)OC(=N)[C@H](CCl)O1: ΔE 20.5 kcal/mol; barrier 59.1 kcal/mol
→ CC(=O)NC(=O)C(O)CCl: ΔE 7.7 kcal/mol; barrier 66.6 kcal/mol
→ C=C=O.NC(=O)C(O)CCl: ΔE 36.8 kcal/mol; barrier 68.8 kcal/mol
→ CC(=O)O/C(CCl)=C(\N)O: ΔE 25.4 kcal/mol; barrier 71.0 kcal/mol
→ CC(=O)OCCCl.N=C=O: ΔE 17.3 kcal/mol; barrier 89.3 kcal/mol